Computed reactions, easiest found (gas phase, no zero-point energy; closed-shell steps only; ±3 kJ/mol)

reaction, barrier, reaction energy (kJ/mol)
C/N=C(\C#N)C(C)ON>>C=NC(=C=N)C(C)ON  243  +117
C/N=C(\C#N)C(C)ON>>C/N=C1\C(=N)NOC1C  267  -10